Substituent effects on [R]CC(=O)SC with acetaldehyde enolate (addition), computed (electronic energies, gas phase; relative to the pair in contact; lowest routes found; ±0.8 kcal/mol)

R = methylsulfonyl: C=C[O-].CSC(=O)CS(C)(=O)=O → C=COC([O-])(CS(C)(=O)=O)SC

barrier, kcal/mol
C=C[O-].CSC(=O)Cc1ccc(N)cc1 → C=COC([O-])(Cc1ccc(N)cc1)SC: 1
C=CCC(=O)SC.C=C[O-] → C=CCC([O-])(OC=C)SC: 2
C=CCCC(=O)SC.C=C[O-] → C=CCCC([O-])(OC=C)SC: 3
C=C[O-].CSC(=O)CS(C)(=O)=O → C=COC([O-])(CS(C)(=O)=O)SC: 4
C=C[O-].COCCC(=O)SC → C=COC([O-])(CCOC)SC: 4
C=C[O-].CSC(=O)CC1CO1 → C=CO[C@]([O-])(C[C@@H]1CO1)SC: 5
C=C[O-].CSC(=O)Cc1ccc(C#N)cc1 → C=COC([O-])(Cc1ccc(C#N)cc1)SC: 5
C=C[O-].CSC(=O)Cc1ccncc1 → C=COC([O-])(Cc1ccncc1)SC: 5
C=C[O-].CSC(=O)CC1CCC1 → C=COC([O-])(CC1CCC1)SC: 6